Loss of formic acid, calculated (gas phase, no zero-point energy; products apart; closed-shell steps only)

barrier, reaction energy in eV
C=C/C(=C/C)C(N)OC=O | C=C/C(C=N)=C/C.O=CO | 0.80 ± 0.03 | 0.62 ± 0.03
CC(CN)CC(O)O | CC(C)CN.O=CO | 3.56 ± 0.02 | 0.02 ± 0.02
C[C@H](O)[C@H](C)OC=O | C=CC(C)O.O=CO | 2.39 ± 0.01 | 0.86 ± 0.01
C=C=C(CCO)OCO | CC#CCCO.O=CO | 2.00 ± 0.02 | -0.53 ± 0.02
C[C@H](O)[C@H](C)OC=O | C/C=C(\C)O.O=CO | 2.45 ± 0.01 | 0.61 ± 0.01